Calculated relative energies of isomers, kcal/mol (gas phase, no zero-point energy; best shapes found; ±0.4 kcal/mol)

| isomer | energy |
|---|---|
| CCC(=O)CF | 0.0 |
| C=C(O)C(C)F | 6.9 |
| C/C=C(/O)CF | 11.4 |
| C[C@@H]1[C@@H](O)[C@@H]1F | 24.4 |